Calculated reactions, lowest barriers found (gas phase, electronic energies; products apart; from a machine-learned potential, ±0.5 kcal/mol)

O=C(Cl)SC=S
→ S=COC(=S)Cl: barrier 38 kcal/mol   energy change 19 kcal/mol
→ O=C(C=S)SCl: barrier 54 kcal/mol   energy change 11 kcal/mol
→ S=CSCl.[C-]#[O+]: barrier 61 kcal/mol   energy change 12 kcal/mol
→ Cl[C@]12OS[C@H]1S2: barrier 78 kcal/mol   energy change 47 kcal/mol